Computed activation energies (gas phase, no zero-point energy; ±3 kJ/mol)

reaction, barrier (kJ/mol)
C[C@H](N)C[C@@](S)(Cl)N=C=N>>C[C@H]([NH3+])C[C@@](S)(Cl)N=C=[N-]  63
C[C@H](N)C[C@@](S)(Cl)N=C=N>>CC(N)CC(=S)Cl.N=C=N  173
C[C@H](N)C[C@@](S)(Cl)N=C=N>>CC(N)C/C(=N/[C-]=N)[SH+]Cl  175
C[C@H](N)C[C@@](S)(Cl)N=C=N>>CC(N)C/C(Cl)=N/C#N.S  177